Easiest reactions found, calculated (electronic energies, gas phase; reactants and products apart)

Reactant: C=C(O)BOC.N/N=N/C(O)F
Product: COBC(O)CN(N)/N=C(\O)F
Barrier: 52.1 ± 0.8 kcal/mol
Reaction energy: -6.5 ± 0.8 kcal/mol

* * *

Reactant: CS/C=C/C(=C=S)SC
Product: CSC1=CC(SC)C1=S
Barrier: 27.4 ± 0.6 kcal/mol
Reaction energy: 0.0 ± 0.6 kcal/mol

Reactant: CS/C=C/C(=C=S)SC
Product: C=S.CSCC=C=C=S
Barrier: 58.4 ± 0.6 kcal/mol
Reaction energy: 42.2 ± 0.6 kcal/mol

Reactant: CS/C=C/C(=C=S)SC
Product: CS/C=C/C(=S)C(C)=S
Barrier: 67.0 ± 2.1 kcal/mol
Reaction energy: -9.7 ± 0.6 kcal/mol

Reactant: CS/C=C/C(=C=S)SC
Product: C#CSC.CSC#CS
Barrier: 72.4 ± 0.6 kcal/mol
Reaction energy: 58.9 ± 0.6 kcal/mol

Reactant: CS/C=C/C(=C=S)SC
Product: CS/C(C=S)=C/C1CS1
Barrier: 72.5 ± 0.6 kcal/mol
Reaction energy: -2.4 ± 0.7 kcal/mol

* * *

Reactant: CO[C@@H]1[BH2-][C@]1(P)C#[O+]
Product: CO/C=C(/P)C1=[O+][BH2-]1
Barrier: 16.6 ± 0.6 kcal/mol
Reaction energy: 0.3 ± 0.6 kcal/mol

Reactant: CO[C@@H]1[BH2-][C@]1(P)C#[O+]
Product: B/C=C(/P)C(=O)OC
Barrier: 34.7 ± 0.6 kcal/mol
Reaction energy: -18.2 ± 0.6 kcal/mol

Reactant: CO[C@@H]1[BH2-][C@]1(P)C#[O+]
Product: C/[O+]=C/C1(C=O)[BH2-]P1
Barrier: 56.2 ± 0.6 kcal/mol
Reaction energy: -6.0 ± 0.6 kcal/mol